Lowest calculated barriers found (gas phase, electronic energies; products apart; closed-shell steps only)

From C=CC/C(=N\O)C1CCC1
  CC1CC(C2CCC2)=NO1   barrier 52.9 ± 0.7 kcal/mol   ΔE = -14.8 ± 0.7 kcal/mol
  C1CON=C(C2CCC2)C1   barrier 82.6 ± 0.7 kcal/mol   ΔE = -8.8 ± 0.7 kcal/mol
  C=CCC(N=O)C1CCC1   barrier 83.8 ± 0.7 kcal/mol   ΔE = +19.0 ± 0.7 kcal/mol

---

From CC/C=C/C(F)CC
  C=C.CCC/C=C\F   barrier 64.2 ± 0.6 kcal/mol   ΔE = +29.2 ± 0.6 kcal/mol
  CCC=C=CCC.F   barrier 71.5 ± 0.6 kcal/mol   ΔE = +24.7 ± 0.6 kcal/mol

---

From CO[C@H](C)[C@H](F)S
  COC(C)C=S.F   barrier 46.5 ± 0.5 kcal/mol   ΔE = +11.2 ± 0.5 kcal/mol
  CCOC.FC=S   barrier 82.0 ± 2.1 kcal/mol   ΔE = +20.9 ± 0.5 kcal/mol

---

From CSC[C@]1(C)C[C@@H]1N
  CSCC(C)(C)C=N   barrier 63.7 ± 2.1 kcal/mol   ΔE = -10.4 ± 0.6 kcal/mol
  C=C(N)C(C)CSC   barrier 68.1 ± 0.6 kcal/mol   ΔE = -9.2 ± 0.6 kcal/mol
  CSC/C(C)=C(/C)N   barrier 69.3 ± 0.6 kcal/mol   ΔE = -12.4 ± 0.6 kcal/mol

---

From FC(F)(F)c1ccc(C2=NNCC2)cc1
  C=CC(N=N)c1ccc(C(F)(F)F)cc1   barrier 85.4 ± 1.1 kcal/mol   ΔE = +28.4 ± 1.1 kcal/mol

---

From C[C@H]1CNC[C@@]1(C)O
  CC1=CNCC1C.O   barrier 68.7 ± 0.6 kcal/mol   ΔE = +11.1 ± 0.6 kcal/mol
  C=C1CNCC1C.O   barrier 69.7 ± 0.6 kcal/mol   ΔE = +17.4 ± 0.6 kcal/mol
  CCCNCC(C)=O   barrier 84.5 ± 0.6 kcal/mol   ΔE = +4.8 ± 0.6 kcal/mol
  CNCC(C)C(C)=O   barrier 84.6 ± 0.6 kcal/mol   ΔE = +4.5 ± 0.6 kcal/mol
  C.CC1CNCC1=O   barrier 91.6 ± 0.6 kcal/mol   ΔE = +8.9 ± 0.6 kcal/mol

---

From OB1ON=CC1=C=S
  N=C=C(C#[S+])B([O-])O   barrier 66.4 ± 0.6 kcal/mol   ΔE = +15.1 ± 0.6 kcal/mol
  O=BO/N=C\C=C=S   barrier 73.3 ± 0.6 kcal/mol   ΔE = +37.8 ± 0.6 kcal/mol
  C#N.OB1OC1=C=S   barrier 77.9 ± 2.1 kcal/mol   ΔE = +41.1 ± 0.6 kcal/mol

---

From C=C=C(C=O)C(N)(F)CBr
  C=C=C(C(=N)CBr)C(O)F   barrier 36.1 ± 0.7 kcal/mol   ΔE = +1.4 ± 0.7 kcal/mol
  C=C=C(C=O)C(=N)CBr.F   barrier 44.2 ± 0.7 kcal/mol   ΔE = +14.9 ± 0.7 kcal/mol
  CC#CC(N)(F)CBr.[C-]#[O+]   barrier 46.5 ± 0.8 kcal/mol   ΔE = +3.3 ± 0.7 kcal/mol
  C#C/C(=C\O)C(N)(F)CBr   barrier 47.3 ± 0.7 kcal/mol   ΔE = +5.2 ± 0.7 kcal/mol
  C#C/C(C=O)=C(\N)CBr.F   barrier 54.9 ± 0.7 kcal/mol   ΔE = +8.4 ± 0.7 kcal/mol
  CC#CC=O.N/C(F)=C/Br   barrier 68.2 ± 0.7 kcal/mol   ΔE = +33.8 ± 0.7 kcal/mol
  C=C=C(C=O)C(=N)F.CBr   barrier 94.1 ± 2.1 kcal/mol   ΔE = +19.2 ± 0.7 kcal/mol